Isomers by computed energy, kJ/mol (electronic energies, gas phase; best shapes found; ±1.4 kJ/mol)

C[C@H]1CC(=O)[C@H](O)O1 < C=C1C[C@H](O)[C@@H](O)O1 < C=C(C)OC(O)C=O < CC(=O)CO/C=C\O < CC(=O)CO/C=C/O
0, 33, 88, 93, 114